Computed reactions, easiest found (gas phase, electronic energies; reactants and products apart; closed-shell steps only; from a machine-learned potential, ±0.6 kcal/mol)

Start: COCC(C)C.NO
* CC(C)CO.CON, energy change 0.3 kcal/mol, activation energy 73.5 kcal/mol

---

Start: COCOC(F)(F)F.NO
* CNO.OCOC(F)(F)F, energy change -6.9 kcal/mol, activation energy 67.6 kcal/mol